Loss of hydrogen: 6 computed examples (gas phase, no zero-point energy; products apart, ions in contact; closed-shell steps only; ±2 kJ/mol)

(reaction energy; kJ/mol)
- C/N=C(\F)[BH2-][SH+]C(C)(C)Br → C/N=C(\F)BSC(C)(C)Br.[H][H]: 18
- N#C/C=[O+]/CB(O)O → N#CC1=[O+]B(O)CO1.[H][H]: 57
- C=C[SiH](C)S → C=C[Si](C)=S.[H][H]: 110
- CB/C(C)=C/S → C=C(BC)C=S.[H][H]: 164
- CCC(S)CNPC → CCC(=S)CNPC.[H][H]: 143
- NC(N)CCl → N=C(N)CCl.[H][H]: 91